Computed reactions, easiest found (gas phase, electronic energies; products apart; closed-shell steps only; machine-learned potential, ±0.6 kcal/mol)

C[C@]12C[C@H]([C@@H]1F)[C@@]2(N)O

| product | barrier (kcal/mol) | reaction energy (kcal/mol) | kind |
|---|---|---|---|
| C[C@]1(C(N)=O)CC[C@@H]1F | 36 | -46 |  |

O=C1N=NC1O

| product | barrier (kcal/mol) | reaction energy (kcal/mol) | kind |
|---|---|---|---|
| N#N.O=C=CO | 9 | -38 | retro-[2+2] cycloaddition |
| N=NC(=O)C=O | 59 | -4 |  |
| [O-]C1=N[NH+]=C1O | 67 | 22 | [1,2] hydrogen shift |

NCOCCN1CC1

| product | barrier (kcal/mol) | reaction energy (kcal/mol) | kind |
|---|---|---|---|
| C=N.OCCN1CC1 | 56 | 17 |  |
| C=O.NCCN1CC1 | 73 | 15 | loss of formaldehyde |
| C1COCCN1.C=N | 73 | -4 |  |